Computed reactions and barriers (electronic energies, gas phase; reactants and products apart; closed-shell steps only)

C[C@@H](O)[C@:1]1([O:3]C)[BH2-][NH2+:2]1>>CC(O)[C:1]1=[NH+:2][BH2-]1.C[OH:3]
broken C1–O3, N2–H4; formed O3–H4
activation energy 51.6 ± 0.6 kcal/mol; energy change 31.5 ± 0.6 kcal/mol

CO[C@@]1([C@@H:1]([CH3:2])[OH:3])[BH2-][NH2+]1>>COC1([CH:1]=[CH2:2])[BH2-][NH2+]1.[OH2:3]
broken C1–O3, C2–H4; formed O3–H4
activation energy 71.0 ± 0.6 kcal/mol; energy change 17.7 ± 0.6 kcal/mol

CO[C@@]1([C@@H:1]([CH3:2])[OH:3])[BH2-][NH2+]1>>COC1([CH:1]=[O:3])[BH2-][NH2+]1.[CH4:2]
broken C1–C2, O3–H4; formed C2–H4
activation energy 92.3 ± 0.6 kcal/mol; energy change 13.2 ± 0.6 kcal/mol

* * *

BrC(Br)C=[C:2]=[O:1].C#CC(=[CH2:3])[OH:4]>>C#CC([CH2:3]/[C:2](=C/C(Br)Br)[OH:1])=[O:4]
broken O4–H5; formed O1–H5, C2–C3
activation energy 8.1 ± 0.8 kcal/mol; energy change -30.6 ± 0.8 kcal/mol

O=[C:1]=[CH:2]C(Br)Br.OC(C#[CH:3])=[CH2:4]>>O=[C:1]1[CH:2](C(Br)Br)[CH:3]=C=C(O)[CH2:4]1
formed C1–C4, C2–C3
activation energy 24.6 ± 0.8 kcal/mol; energy change -28.6 ± 0.8 kcal/mol

BrC(Br)C=[C:2]=[O:1].OC(C#[CH:3])=[CH2:4]>>OC1=C=[CH:3]/[C:2](=C/C(Br)Br)[O:1][CH2:4]1
formed O1–C4, C2–C3
activation energy 24.7 ± 0.8 kcal/mol; energy change -10.5 ± 0.8 kcal/mol

BrC(Br)[CH:2]=C=[O:1].C#C[C:3](O)=[CH2:4]>>C#C[C:3](O)([O:1]C#[C:2]C(Br)Br)[CH3:4]
broken C2–H5; formed O1–C3, H5–C4
activation energy 39.7 ± 0.8 kcal/mol; energy change 12.5 ± 0.8 kcal/mol

BrC(Br)[CH:2]=C=[O:1].C=C(O)[C:4]#[CH:3]>>C=C(O)/[CH:4]=[CH:3]/[O:1]C#[C:2]C(Br)Br
broken C2–H5; formed O1–C3, H5–C4
activation energy 49.5 ± 0.8 kcal/mol; energy change -1.2 ± 0.8 kcal/mol

* * *

C=CC(=[S:1])[O:2][NH2:3]>>C=CC([S:1][NH2:3])=[O:2]
broken O2–N3; formed S1–N3
activation energy 39.6 ± 2.1 kcal/mol; energy change -37.5 ± 0.4 kcal/mol

NOC(C=[CH2:1])=[S:2]>>NOC1=C[CH2:1][S:2]1
formed C1–S2
activation energy 40.2 ± 0.4 kcal/mol; energy change 15.0 ± 0.4 kcal/mol

S=[C:2](C=[CH2:1])[O:3][NH2:4]>>S=[C:2]=C[CH3:1].[O:3]=[NH:4]
broken C2–O3, N4–H5; formed C1–H5
activation energy 65.8 ± 0.4 kcal/mol; energy change 41.6 ± 0.4 kcal/mol

C=[CH:1]C(ON)=[S:2]>>C=[C:1]=C(ON)[SH:2]
broken C1–H3; formed S2–H3
activation energy 69.1 ± 0.5 kcal/mol; energy change 32.8 ± 0.4 kcal/mol

C=C[C:1](=[S:2])[O:3][NH2:4]>>C=C[C:1][SH:2].[O:3]=[NH:4]
broken C1–O3, N4–H5; formed S2–H5
activation energy 86.1 ± 0.4 kcal/mol; energy change 85.4 ± 2.0 kcal/mol

* * *

C[C:1]1(C)C(=C=O)[SiH2:2]1>>C[C:1](C)=C(C#[O+])[SiH2-:2]
broken C1–Si2
activation energy 37.0 ± 2.1 kcal/mol; energy change 23.4 ± 0.5 kcal/mol

CC1(C)[SiH2:1][C:2]1=C=O>>CC1(C)[SiH-:1][CH:2]1C#[O+]
broken Si1–H3; formed C2–H3
activation energy 37.8 ± 0.5 kcal/mol; energy change 10.2 ± 0.5 kcal/mol

C[C:2]1([CH3:1])[SiH2][C:3]1=C=[O:4]>>C[C:2]([SiH2][C:3]#C[OH:4])=[CH2:1]
broken C1–H5, C2–C3; formed O4–H5
activation energy 41.3 ± 0.5 kcal/mol; energy change 9.7 ± 0.5 kcal/mol

C[C:1]1([CH3:2])[SiH2][C:3]1=C=O>>C[C:1]([SiH2][CH:3]=C=O)=[CH2:2]
broken C1–C3, C2–H4; formed C3–H4
activation energy 50.9 ± 0.5 kcal/mol; energy change -21.4 ± 0.5 kcal/mol

* * *

C[Si](C)(Cl)[CH2:1]C=[CH2:2].[CH:3]#[N:4]>>C[Si](C)(Cl)/[CH:1]=C/[CH2:2][CH:3]=[NH:4]
broken C1–H5; formed C2–C3, H5–N4
activation energy 33.8 ± 0.6 kcal/mol; energy change -8.8 ± 0.6 kcal/mol

C[Si:2](C)(Cl)[CH2:1]C=[CH2:3].[CH:4]#[N:5]>>C[Si:2](C)(Cl)/[N:5]=[CH:4]\[CH2:3]C=[CH2:1]
broken C1–Si2; formed Si2–N5, C3–C4
activation energy 37.3 ± 0.6 kcal/mol; energy change -18.4 ± 0.6 kcal/mol

C[Si](C)(Cl)[CH2:1]C=[CH2:2].[CH:3]#[N:4]>>C[Si](C)(Cl)/[CH:1]=C/[CH2:2][N:4]=[CH2:3]
broken C1–H5; formed C2–N4, H5–C3
activation energy 43.5 ± 0.6 kcal/mol; energy change -1.0 ± 0.6 kcal/mol

C[Si](C)(Cl)[CH2:1][CH:2]=[CH2:3].[CH:4]#[N:5]>>C[Si](C)(Cl)[CH:1]1[CH2:2][CH2:3][CH:4]=[N:5]1
broken C1–H6; formed C1–N5, C2–H6, C3–C4
activation energy 69.6 ± 0.6 kcal/mol; energy change -23.0 ± 0.6 kcal/mol

* * *

O=C(F)[CH:3]1C[CH2:4]1.[O-]C1=[CH:1]C[NH+:2]=N1>>O=C(F)[CH:3]1C[CH2:4][CH:1]2C[NH+:2]1N=C2[O-]
broken C3–C4; formed C1–C4, N2–C3
activation energy 37.4 ± 2.2 kcal/mol; energy change -51.9 ± 0.8 kcal/mol

F[C:3](C1CC1)=[O:2].[O-]C1=CC[NH+:1]=N1>>[O-]C1=CC[N+:1]([C:3](F)(C2CC2)[OH:2])=N1
broken N1–H4; formed N1–C3, H4–O2
activation energy 43.3 ± 2.2 kcal/mol; energy change -6.2 ± 2.2 kcal/mol

* * *

C=C[C:3](OC)=[CH2:2].C[Si](Cl)(CC(F)F)[CH3:1]>>C=C[C@:3](OC)([CH2:1][Si@@](C)(Cl)CC(F)F)[CH3:2]
broken C1–H4; formed C1–C3, H4–C2
activation energy 73.6 ± 2.2 kcal/mol; energy change -13.2 ± 1.0 kcal/mol

* * *

C[C@@H](CN)[O:3][C@@H:1](C)[OH:2]>>CC(CN)[OH:3].C[CH:1]=[O:2]
broken C1–O3, O2–H4; formed O3–H4
activation energy 45.7 ± 0.6 kcal/mol; energy change 11.4 ± 0.6 kcal/mol

C[C@@H](O)[O:1][C@@H:2](C)[CH2:3]N>>C/[CH:2]=[CH:3]/N.CC(O)[OH:1]
broken O1–C2, C3–H4; formed O1–H4
activation energy 71.3 ± 0.6 kcal/mol; energy change 13.1 ± 0.6 kcal/mol

C[C@@H](O)O[C@@H:1](C)C[NH2:2]>>CC(O)O[C-:1](C)C[NH3+:2]
broken C1–H3; formed N2–H3
activation energy 74.3 ± 0.6 kcal/mol; energy change 64.6 ± 0.6 kcal/mol

C[C@@H](CN)O[C@@H:2]([CH3:1])[OH:3]>>CC(CN)O[CH:2]=[O:3].[CH4:1]
broken C1–C2, O3–H4; formed C1–H4
activation energy 84.4 ± 0.6 kcal/mol; energy change -1.5 ± 0.6 kcal/mol

C[C@@H](O)O[C@@H:1](C)[CH2:2][NH2:3]>>CC(O)O[CH2:1]C.[CH2:2]=[NH:3]
broken C1–C2, N3–H4; formed C1–H4
activation energy 107.2 ± 0.6 kcal/mol; energy change 24.5 ± 0.6 kcal/mol